Loss of formaldehyde, calculated barrier (gas phase, electronic energies; closed-shell steps only)

(barrier; kcal/mol)
C=C=C(NOC)OCOC>>C=CC(=N)OCOC.C=O  25.8 ± 0.7
CNO/C(=C\Br)CCO>>C=C(CBr)ONC.C=O  39.5 ± 0.6
CC/C=C/C(CC)(CN)OC>>C=O.CCC/C=C(/CC)CN  48.6 ± 0.8
OCSC#CS>>C=O.SC#CS  49.1 ± 0.4
CC(=O)SCOC=N>>C=O.CC(=S)OC=N  56.7 ± 0.6
COC/C(N)=N\CCO>>C=NC(N)COC.C=O  65.3 ± 0.6
COC(CCF)C(=O)O>>C=O.OC(O)=CCCF  70.3 ± 0.6
C=C=C(NOC)OCOC>>C=C(C)C(=O)NOC.C=O  72.6 ± 0.7
COCCC(OC(F)(F)F)C(=O)O>>C=O.CCC(OC(F)(F)F)C(=O)O  91.2 ± 2.2
N#CCC(CO)C(=O)O>>C=O.N#CCCC(=O)O  99.7 ± 0.6